Calculated reactions, lowest barriers found (electronic energies, gas phase; products apart; closed-shell steps only; machine-learned potential)

product, barrier, reaction energy (kJ/mol)

From CC1=CSCC(S)C1
C=C(C)C=S.C=CS	234 ± 2	175 ± 2
C[C@@]12CSC[C@@H](C1)S2	244 ± 9	18 ± 2
CC1=CSCC=C1.S	282 ± 2	80 ± 2
C=C(S)C/C(C)=C\S	320 ± 9	85 ± 2
C=CCC(C)(S)C=S	323 ± 9	96 ± 2
CS/C=C(/C)CC=S	349 ± 2	89 ± 2